Computed reactant, transition state and product (gas phase, no zero-point energy; ±0.6 kcal/mol)

C=C(Cl)C(C)C(C)C → C/C=C(/C)Cl.C=CC (loss of propene)

21
reactant, positions in Å
C 1.00 1.25 2.22
C 0.95 1.07 0.90
Cl 2.38 1.38 -0.04
C -0.24 0.61 0.12
C -0.70 1.70 -0.85
C 0.02 -0.73 -0.60
C -1.26 -1.26 -1.24
C 0.59 -1.77 0.36
H 0.12 1.04 2.81
H 1.89 1.58 2.72
H -1.03 0.44 0.86
H -1.65 1.45 -1.31
H 0.04 1.85 -1.64
H -0.82 2.65 -0.32
H 0.75 -0.54 -1.39
H -1.07 -2.23 -1.71
H -1.65 -0.60 -2.00
H -2.04 -1.41 -0.48
H 1.55 -1.46 0.76
H 0.73 -2.72 -0.16
H -0.09 -1.94 1.19

21
transition state, 58.2 kcal/mol above the reactant
C 0.80 0.45 2.08
C 0.72 1.24 0.92
Cl 2.23 1.86 0.30
C -0.32 1.04 0.02
C -0.44 1.81 -1.27
C 0.03 -0.92 -0.59
C -1.39 -1.32 -0.91
C 0.72 -1.65 0.39
H -0.13 0.31 2.61
H 1.67 0.57 2.72
H -1.25 0.79 0.50
H -1.21 1.38 -1.91
H 0.50 1.80 -1.82
H -0.70 2.85 -1.07
H 0.62 -0.57 -1.44
H -1.39 -2.21 -1.55
H -1.94 -0.54 -1.43
H -1.92 -1.57 0.00
H 1.78 -1.83 0.26
H 0.18 -2.43 0.91
H 0.89 -0.70 1.47

21
product, 19.5 kcal/mol relative to the reactant
C 0.64 0.80 2.11
C 0.56 1.37 0.74
Cl 2.12 1.50 -0.04
C -0.55 1.74 0.10
C -0.66 2.29 -1.28
C 0.31 -1.72 -0.69
C -1.17 -1.85 -0.90
C 1.01 -2.47 0.16
H -0.35 0.77 2.56
H 1.30 1.39 2.74
H -1.47 1.61 0.67
H -1.21 1.59 -1.92
H 0.31 2.46 -1.72
H -1.22 3.22 -1.27
H 0.82 -0.95 -1.26
H -1.39 -2.08 -1.95
H -1.67 -0.91 -0.67
H -1.59 -2.63 -0.28
H 2.08 -2.33 0.28
H 0.54 -3.24 0.75
H 1.04 -0.22 2.07

Changing bonds at start, saddle and product (Å; atoms numbered as listed): C4-C6 1.54, 2.08, 3.65; C8-H21 1.09, 1.45, 2.95; C1-H21 3.52, 1.31, 1.09


O=C(S)CC1=CC1O → OC(=S)CC1=CC1O ([1,3] hydrogen shift)

14
reactant, positions in Å
O 0.56 1.48 1.89
C 1.24 0.96 1.05
S 2.69 1.72 0.34
C 0.93 -0.41 0.46
C -0.27 -0.33 -0.40
C -1.25 0.38 -0.90
C -1.28 -1.08 -1.19
O -2.21 -1.94 -0.59
H 2.57 2.84 1.06
H 0.76 -1.10 1.28
H 1.78 -0.79 -0.12
H -1.74 1.33 -0.99
H -1.05 -1.47 -2.18
H -2.51 -1.52 0.22

14
transition state, 31.6 kcal/mol above the reactant
O 0.76 1.51 1.71
C 1.45 0.90 0.84
S 2.80 1.83 0.40
C 1.04 -0.43 0.31
C -0.22 -0.33 -0.47
C -1.17 0.41 -0.98
C -1.33 -1.05 -1.12
O -2.28 -1.77 -0.38
H 1.75 2.40 1.52
H 0.87 -1.10 1.16
H 1.82 -0.87 -0.30
H -1.59 1.39 -1.12
H -1.21 -1.56 -2.07
H -2.47 -1.27 0.42

14
product, 1.8 kcal/mol relative to the reactant
O 0.78 1.45 1.66
C 1.59 0.92 0.74
S 2.93 1.66 0.20
C 1.08 -0.42 0.29
C -0.19 -0.29 -0.46
C -1.13 0.45 -0.98
C -1.30 -1.02 -1.12
O -2.26 -1.73 -0.36
H 1.15 2.31 1.90
H 0.91 -1.04 1.17
H 1.83 -0.90 -0.33
H -1.55 1.42 -1.15
H -1.18 -1.53 -2.06
H -2.44 -1.22 0.43

Changing bonds at start, saddle and product (Å; atoms numbered as listed): S3-H9 1.34, 1.64, 2.55; O1-H9 2.57, 1.35, 0.97


C=C(C)C(N)C(=N)S → C=C(C)C(N)C(N)=S ([1,3] hydrogen shift)

18
reactant, positions in Å
C -0.60 -0.34 2.06
C 0.08 -0.29 0.91
C 1.57 -0.13 0.85
C -0.66 -0.39 -0.41
N -0.19 -1.43 -1.31
C -0.65 0.96 -1.13
N -0.60 2.10 -0.58
S -0.78 0.82 -2.89
H -1.67 -0.46 2.08
H -0.09 -0.27 3.01
H 2.04 -1.01 0.43
H 1.84 0.73 0.22
H 1.98 0.03 1.84
H -1.71 -0.60 -0.20
H 0.79 -1.32 -1.52
H -0.32 -2.34 -0.89
H -0.53 1.99 0.43
H -0.83 2.15 -3.04

18
transition state, 28.9 kcal/mol above the reactant
C -0.51 -0.24 2.05
C 0.10 -0.28 0.86
C 1.58 -0.15 0.70
C -0.72 -0.46 -0.40
N -0.36 -1.61 -1.22
C -0.66 0.80 -1.23
N -0.74 2.01 -0.74
S -0.44 0.93 -2.92
H -1.58 -0.34 2.14
H 0.05 -0.11 2.96
H 2.01 -1.06 0.28
H 1.83 0.66 0.01
H 2.06 0.05 1.65
H -1.77 -0.58 -0.11
H 0.53 -1.46 -1.68
H -0.28 -2.44 -0.64
H -0.84 2.14 0.26
H -0.58 2.35 -2.06

18
product, -11.6 kcal/mol relative to the reactant
C -0.24 -0.18 2.05
C 0.22 -0.25 0.79
C 1.68 -0.20 0.46
C -0.76 -0.42 -0.36
N -0.64 -1.67 -1.07
C -0.60 0.77 -1.30
N -1.04 1.92 -0.77
S 0.09 0.69 -2.79
H -1.30 -0.24 2.26
H 0.43 -0.09 2.89
H 1.98 -1.07 -0.12
H 1.90 0.68 -0.15
H 2.28 -0.15 1.36
H -1.77 -0.34 0.06
H -0.01 -1.57 -1.86
H -0.28 -2.39 -0.45
H -1.37 1.95 0.18
H -0.91 2.78 -1.28

Bond lengths, start to saddle to product (Å; atoms in order): S8-H18 1.34, 1.66, 2.77; N7-H18 2.47, 1.37, 1.00